Calculated reaction path (electronic energies, gas phase; ±3 kJ/mol)

N#C[C@H]1C=CCC[C@H]1CCl → C=C1CCC=CC1C#N.Cl (loss of hydrogen chloride)

Reactant (Å):
C -1.26 -1.05 1.37
C -1.74 -0.60 0.21
C -0.89 0.19 -0.77
C 0.35 0.76 -0.08
C 1.05 -0.34 0.71
C 0.15 -0.86 1.83
C -0.52 -0.66 -1.91
N -0.18 -1.33 -2.79
C 1.32 1.41 -1.05
Cl 0.56 2.76 -1.94
H -1.93 -1.58 2.04
H -2.76 -0.79 -0.08
H -1.48 1.01 -1.17
H -0.01 1.52 0.62
H 1.99 0.03 1.12
H 1.30 -1.16 0.02
H 0.16 -0.16 2.67
H 0.54 -1.80 2.21
H 2.17 1.83 -0.51
H 1.68 0.71 -1.79

Transition state (Å), 263 kJ/mol above it:
C -1.23 -0.95 1.38
C -1.64 -0.79 0.12
C -0.79 -0.16 -0.96
C 0.51 0.39 -0.39
C 1.13 -0.41 0.73
C 0.14 -0.57 1.87
C -0.50 -1.13 -2.03
N -0.24 -1.89 -2.86
C 1.25 1.29 -1.15
Cl 0.40 3.38 -0.03
H -1.92 -1.37 2.09
H -2.63 -1.11 -0.18
H -1.35 0.66 -1.41
H 0.24 1.53 0.05
H 2.04 0.08 1.07
H 1.40 -1.39 0.34
H 0.07 0.37 2.44
H 0.49 -1.32 2.57
H 2.25 1.58 -0.86
H 0.87 1.70 -2.08

Product (Å), at 65 kJ/mol:
C -1.17 -0.74 1.28
C -1.57 -0.68 0.01
C -0.65 -0.32 -1.13
C 0.67 0.21 -0.62
C 1.23 -0.55 0.54
C 0.25 -0.50 1.72
C -0.42 -1.50 -1.99
N -0.23 -2.43 -2.65
C 1.25 1.28 -1.17
Cl -0.60 3.23 1.26
H -1.90 -0.98 2.04
H -2.60 -0.89 -0.25
H -1.12 0.44 -1.75
H -0.04 2.42 0.44
H 2.20 -0.15 0.83
H 1.36 -1.59 0.24
H 0.30 0.47 2.22
H 0.52 -1.25 2.46
H 2.20 1.65 -0.79
H 0.81 1.80 -2.01

Changing bonds at start, saddle and product (Å; atoms numbered as listed): C4–H14 1.09, 1.25, 2.55; C9–Cl10 1.79, 2.51, 3.62; Cl10–H14 2.90, 1.85, 1.28


C=C/N=C1/O/C(=N\C)C1=C → C/N=C1\OC2=C1CCC=N2 (ring closure (ring of 6))

Reactant (Å):
C 3.57 -0.44 -1.76
C 2.28 -0.23 -1.46
N 1.82 -0.32 -0.14
C 0.61 -0.11 0.07
O 0.02 -0.17 1.34
C -1.25 0.14 0.79
N -2.36 0.27 1.34
C -2.45 0.07 2.78
C -0.69 0.23 -0.57
C -1.18 0.51 -1.78
H 3.91 -0.38 -2.78
H 4.27 -0.68 -0.98
H 1.57 0.00 -2.25
H -1.50 -0.21 3.24
H -2.81 1.00 3.23
H -3.19 -0.70 2.98
H -2.24 0.73 -1.89
H -0.56 0.53 -2.66

Transition state (Å), 159 kJ/mol above it:
C 1.90 -0.45 -2.02
C 1.83 -1.57 -1.20
N 1.52 -1.52 0.10
C 0.87 -0.43 0.45
O 0.14 -0.33 1.65
C -0.78 0.48 0.90
N -1.89 0.95 1.23
C -2.38 0.69 2.57
C 0.12 0.49 -0.28
C 0.12 0.80 -1.64
H 2.04 -0.58 -3.09
H 2.38 0.42 -1.59
H 1.92 -2.57 -1.61
H -1.67 0.13 3.19
H -2.60 1.64 3.04
H -3.31 0.13 2.50
H -0.85 0.84 -2.13
H 0.83 1.48 -2.07

Product (Å), at 4 kJ/mol:
C 1.60 -0.28 -1.99
C 1.87 -1.52 -1.16
N 1.42 -1.74 0.03
C 0.54 -0.75 0.39
O -0.11 -0.58 1.61
C -0.83 0.49 0.89
N -1.74 1.23 1.31
C -2.18 1.06 2.69
C -0.03 0.23 -0.32
C 0.22 0.39 -1.77
H 1.77 -0.50 -3.04
H 2.37 0.44 -1.69
H 2.55 -2.26 -1.57
H -1.59 0.33 3.24
H -2.15 2.02 3.18
H -3.22 0.73 2.67
H -0.56 -0.11 -2.36
H 0.26 1.43 -2.10

Changing bonds at start, saddle and product (Å; atoms numbered as listed): C1–C10 4.84, 2.21, 1.54